Loss of ketene, calculated (gas phase, no zero-point energy; products apart; closed-shell steps only; ±0.6 kcal/mol)

(barrier, reaction energy; kcal/mol)
C=C=C(COC=C)NC → C=C=O.C=CC(=C)NC: 52, -11
CC(=O)C(Cl)=C=C=C=O → C=C=O.O=C=CC#CCl: 65, 30
CCC(CF)CC(C)=O → C=C=O.CCC(C)CF: 91, 28
CC(=O)[C@@H]1C=NC[C@@H]1O → C=C=O.OC1C=CNC1: 71, 33